Calculated reactions, lowest barriers found (gas phase, no zero-point energy; reactants and products apart; closed-shell steps only; machine-learned potential)

Start: CB(CO)NO.O=C1CC(=O)S1

| product | barrier (kcal/mol) | reaction energy (kcal/mol) |
|---|---|---|
| CB(CO)NOC(=O)CC(=O)S | 26.6 ± 0.8 | -19.8 ± 0.8 |

Start: CCN(C)BO.O=NCC1=CPS1

| product | barrier (kcal/mol) | reaction energy (kcal/mol) |
|---|---|---|
| C/C=[N+](\C)[BH-](O)ONCC1=CPS1 | 19.7 ± 0.9 | -23.4 ± 0.9 |

Start: CC=C=C/N=C\C

| product | barrier (kcal/mol) | reaction energy (kcal/mol) |
|---|---|---|
| C=C/N=C\C=C/C | 29.7 ± 0.5 | -13.7 ± 0.5 |

Start: C=C(N)/C(CCC)=N\C

| product | barrier (kcal/mol) | reaction energy (kcal/mol) |
|---|---|---|
| C=C.C=C(N)C(=C)NC | 56.3 ± 0.6 | +25.4 ± 0.6 |
| C=N/C(CCC)=C(/C)N | 56.6 ± 0.6 | -4.2 ± 0.6 |
| C=C(N)/C(=C\CC)NC | 63.8 ± 0.6 | +1.3 ± 0.6 |
| CCC/C(=N/C)C(C)=N | 64.0 ± 0.6 | -3.0 ± 0.6 |
| C=CC.CN=C=C(C)N | 66.0 ± 0.7 | +37.4 ± 0.6 |
| C/N=C1/CCCC1(C)N | 69.5 ± 2.1 | -12.1 ± 0.6 |